Loss of ethanol, calculated barrier and reaction energy (gas phase, electronic energies; products apart; closed-shell steps only; machine-learned potential, ±0.5 kcal/mol)

(barrier, reaction energy; kcal/mol)
CCOCC(N)/C=C/N | CCO.N=CC/C=C/N | 87.4 | +12.3
CC(O)C(N)(O)O | CCO.N=C(O)O | 97.0 | +14.8
C#C[C@H](C=O)[C@H](C)OCC | C#C/C(C=O)=C\C.CCO | 53.1 | +10.1
C#C[C@H](C=O)[C@H](C)OCC | C#CC(C=C)C=O.CCO | 74.6 | +19.7
CCOC(C)CCCl | C=CCCCl.CCO | 69.5 | +20.1